Calculated start, saddle point and product (gas phase, electronic energies; machine-learned potential, ±0.6 kcal/mol)

C[SiH2]C1=CCC1 → C=CC(=C)[SiH2]C (ring opening)

Reactant (Å):
C 0.748 1.606 1.925
Si -0.567 1.405 0.620
C -0.260 -0.144 -0.346
C 0.683 -1.106 -0.260
C 0.130 -1.952 -1.382
C -0.968 -0.850 -1.503
H 1.734 1.686 1.469
H 0.754 0.752 2.602
H 0.576 2.505 2.517
H -0.569 2.570 -0.294
H -1.908 1.335 1.241
H 1.537 -1.233 0.392
H 0.772 -2.063 -2.255
H -0.241 -2.935 -1.090
H -1.981 -1.190 -1.285
H -0.972 -0.307 -2.446

Transition state (Å), 35.8 kcal/mol above it:
C 1.178 1.775 1.360
Si -0.517 1.379 0.693
C -0.553 -0.263 -0.176
C -0.006 -1.482 0.170
C 0.191 -2.172 -1.061
C -1.103 -0.540 -1.472
H 1.899 1.863 0.548
H 1.521 0.983 2.026
H 1.175 2.710 1.919
H -0.945 2.404 -0.284
H -1.492 1.377 1.806
H 0.173 -1.893 1.156
H 0.829 -1.710 -1.798
H 0.098 -3.252 -1.156
H -1.874 -1.291 -1.545
H -1.106 0.191 -2.279

Product (Å), at -6.8 kcal/mol:
C 1.302 1.587 1.072
Si -0.497 1.348 0.651
C -0.738 -0.180 -0.396
C -0.309 -1.482 0.151
C 0.411 -2.381 -0.527
C -1.275 -0.092 -1.623
H 1.897 1.722 0.169
H 1.686 0.714 1.599
H 1.445 2.458 1.711
H -1.028 2.504 -0.102
H -1.269 1.198 1.906
H -0.574 -1.691 1.182
H 0.738 -2.186 -1.539
H 0.696 -3.322 -0.077
H -1.449 -0.976 -2.226
H -1.568 0.861 -2.045

Changing bonds at start, saddle and product (Å; atoms numbered as listed): C5–C6 1.56, 2.12, 3.05


CCC(N)(CC)[SiH2]C → CCC([NH3+])(CC)[SiH-]C ([1,3] hydrogen shift)

Reactant (Å):
C -2.233 -1.354 0.776
C -1.544 0.004 0.748
C -0.030 -0.033 0.509
N 0.574 -0.794 1.620
C 0.526 1.404 0.477
C 0.058 2.295 -0.668
Si 0.406 -0.983 -1.079
C 2.214 -0.748 -1.494
H -2.229 -1.823 -0.208
H -3.273 -1.246 1.082
H -1.735 -2.028 1.469
H -2.011 0.630 -0.013
H -1.708 0.514 1.706
H 0.346 -0.336 2.499
H 1.585 -0.772 1.552
H 1.618 1.345 0.459
H 0.264 1.873 1.433
H 0.331 1.880 -1.640
H -1.021 2.431 -0.661
H 0.515 3.281 -0.592
H -0.431 -0.492 -2.200
H 0.134 -2.422 -0.898
H 2.451 0.297 -1.695
H 2.852 -1.090 -0.678
H 2.477 -1.328 -2.379

Transition state (Å), 57.8 kcal/mol above it:
C -2.346 -1.209 0.607
C -1.529 0.080 0.650
C -0.028 -0.075 0.417
N 0.493 -1.059 1.457
C 0.700 1.254 0.583
C 0.271 2.298 -0.440
Si 0.432 -1.230 -1.122
C 2.067 -0.545 -1.820
H -2.278 -1.685 -0.371
H -3.394 -0.994 0.808
H -2.015 -1.938 1.347
H -1.912 0.756 -0.113
H -1.688 0.581 1.615
H -0.077 -1.138 2.295
H 1.449 -0.843 1.724
H 1.775 1.081 0.481
H 0.536 1.651 1.593
H 0.313 1.889 -1.449
H -0.747 2.638 -0.260
H 0.923 3.169 -0.397
H -0.578 -0.912 -2.188
H 0.521 -1.987 0.622
H 2.007 0.489 -2.161
H 2.871 -0.614 -1.084
H 2.371 -1.156 -2.672

Product (Å), at +52.1 kcal/mol:
C -2.315 -1.335 0.557
C -1.532 -0.027 0.575
C -0.029 -0.144 0.342
N 0.503 -1.028 1.480
C 0.659 1.203 0.541
C 0.185 2.260 -0.448
Si 0.459 -1.241 -1.258
C 2.119 -0.408 -1.774
H -2.192 -1.848 -0.394
H -3.376 -1.138 0.713
H -2.000 -2.024 1.344
H -1.919 0.619 -0.211
H -1.713 0.501 1.525
H 0.158 -0.764 2.405
H 1.520 -0.989 1.480
H 1.739 1.071 0.428
H 0.486 1.571 1.565
H 0.195 1.861 -1.461
H -0.829 2.586 -0.223
H 0.830 3.135 -0.410
H -0.507 -0.546 -2.193
H 0.253 -1.994 1.235
H 2.082 0.669 -1.948
H 2.908 -0.607 -1.042
H 2.452 -0.879 -2.703

Bond lengths, start to saddle to product (Å; atoms in order): Si7–H22 1.48, 1.90, 2.61; N4–H22 3.03, 1.25, 1.03


O=C1COCC=NO1 → C1=NCOC1.O=C=O (loss of carbon dioxide)

Reactant (Å):
O 0.725 0.265 -2.591
C 0.149 0.347 -1.547
C 0.644 1.138 -0.350
O 1.105 0.296 0.696
C 0.292 -0.853 0.888
C -1.157 -0.472 0.845
N -1.801 -0.153 -0.210
O -1.045 -0.310 -1.414
H -0.153 1.798 0.002
H 1.493 1.728 -0.677
H 0.559 -1.259 1.858
H 0.495 -1.601 0.117
H -1.741 -0.382 1.753

Transition state (Å), 42.6 kcal/mol above it:
O 1.167 0.259 -2.746
C 0.365 0.151 -1.844
C 0.654 1.022 -0.515
O 1.034 0.242 0.560
C 0.155 -0.769 0.977
C -1.277 -0.263 1.164
N -1.917 0.276 0.245
O -0.696 -0.510 -1.669
H -0.306 1.524 -0.353
H 1.478 1.693 -0.727
H 0.564 -1.157 1.904
H 0.088 -1.553 0.222
H -1.744 -0.375 2.146

Product (Å), at -60.3 kcal/mol:
O 0.685 -0.067 -3.008
C 0.450 -1.083 -2.499
C 0.243 1.390 -0.003
O 0.701 0.034 -0.027
C -0.020 -0.677 0.964
C -1.087 0.305 1.352
N -0.950 1.448 0.815
O 0.203 -2.115 -2.030
H 0.030 1.705 -1.024
H 1.003 2.043 0.431
H 0.618 -0.929 1.818
H -0.416 -1.600 0.540
H -1.895 0.089 2.039

Changing bonds at start, saddle and product (Å; atoms numbered as listed): C2–C3 1.52, 1.62, 3.52; N7–O8 1.43, 2.40, 4.70; C3–N7 2.77, 2.78, 1.45